Computed reactant, transition state and product (gas phase, electronic energies; from a machine-learned potential, ±2 kJ/mol)

NCNC1(CCCl)CC1=S → C=C1SC1(CCCl)NCN ([1,3] shift of a group)

Reactant (Å):
N 0.561 2.898 0.485
C -0.289 1.763 0.183
N 0.446 0.569 0.580
C -0.260 -0.664 0.373
C -0.369 -1.126 -1.062
C 0.982 -1.192 -1.761
Cl 1.394 0.333 -2.600
C -0.053 -1.741 1.444
C -1.335 -1.021 1.319
S -2.784 -0.718 1.924
H 0.053 3.761 0.364
H 1.349 2.909 -0.149
H -0.535 1.658 -0.876
H -1.226 1.876 0.739
H 0.715 0.673 1.551
H -0.815 -2.123 -1.061
H -1.048 -0.484 -1.624
H 0.990 -1.958 -2.529
H 1.782 -1.378 -1.050
H 0.577 -1.520 2.298
H -0.019 -2.769 1.105

Transition state (Å), 76 kJ/mol above it:
N 0.906 2.883 0.196
C -0.139 1.914 -0.051
N 0.178 0.734 0.744
C -0.457 -0.480 0.514
C -0.762 -0.896 -0.902
C 0.462 -1.295 -1.715
Cl 1.405 0.075 -2.381
C 0.365 -1.717 1.693
C -0.991 -1.301 1.578
S -2.436 -2.024 1.804
H 0.639 3.789 -0.163
H 1.755 2.596 -0.274
H -0.228 1.610 -1.090
H -1.089 2.361 0.259
H 0.199 0.982 1.724
H -1.401 -1.776 -0.836
H -1.338 -0.133 -1.427
H 0.160 -1.883 -2.576
H 1.151 -1.872 -1.105
H 1.151 -1.039 1.984
H 0.590 -2.777 1.679

Product (Å), at -72 kJ/mol:
N 0.410 3.042 0.314
C -0.488 1.936 0.055
N 0.139 0.741 0.590
C -0.450 -0.486 0.361
C -0.633 -0.933 -1.072
C 0.692 -1.116 -1.797
Cl 1.366 0.413 -2.440
C 0.554 -2.300 1.943
C -0.348 -1.498 1.389
S -2.014 -1.028 1.488
H -0.056 3.922 0.152
H 1.207 2.990 -0.305
H -0.690 1.762 -1.003
H -1.439 2.134 0.560
H 0.399 0.876 1.557
H -1.137 -1.898 -1.042
H -1.272 -0.250 -1.630
H 0.562 -1.761 -2.661
H 1.449 -1.540 -1.144
H 1.575 -2.290 1.587
H 0.292 -2.963 2.754

Changing bonds at start, saddle and product (Å; atoms numbered as listed): C4–C8 1.53, 1.90, 2.61; C4–S10 2.96, 2.82, 2.00


CC1(S)B2C=C21 → CC(=[SH+])[B-]1=C=C1 (ring opening)

Reactant (Å):
C -0.748 -1.280 -0.522
C 0.246 -0.219 -0.110
S 1.822 -0.523 -0.922
B 0.235 0.417 1.297
C -0.217 1.788 1.082
C -0.233 1.214 -0.136
H -0.826 -1.317 -1.608
H -0.416 -2.252 -0.161
H -1.731 -1.064 -0.109
H 2.524 0.416 -0.279
H -0.475 2.747 1.482

Transition state (Å), 70 kJ/mol above it:
C -0.665 -1.429 -0.437
C 0.381 -0.426 -0.050
S 1.920 -0.698 -0.812
B 0.118 0.664 0.842
C -0.362 2.019 0.969
C -0.479 1.751 -0.340
H -0.733 -1.490 -1.524
H -0.400 -2.414 -0.055
H -1.637 -1.145 -0.042
H 2.594 0.287 -0.209
H -0.556 2.808 1.671

Product (Å), at 36 kJ/mol:
C -0.624 -1.536 -0.292
C 0.322 -0.370 -0.286
S 1.983 -0.820 -0.541
B -0.093 0.994 -0.060
C -0.389 2.080 0.957
C -0.555 2.455 -0.286
H -0.657 -1.991 -1.283
H -0.302 -2.303 0.414
H -1.630 -1.222 -0.024
H 2.503 0.412 -0.609
H -0.378 2.226 2.023

Bond lengths, start to saddle to product (Å; atoms in order): C2–C6 1.51, 2.36, 2.96